Easiest reactions found, calculated (gas phase, electronic energies; relative to the pair in contact; products in contact; ±3 kJ/mol)

Reactant: CC(=O)[O-].C[Si](C)(Cl)CS
Product: CC(=O)O.C[Si](C)(Cl)C[S-]
Reaction energy: -26 kJ/mol
Barrier: 1 kJ/mol